Isomers, calculated energies in kcal/mol (electronic energies, gas phase; best shapes found; ±0.5 kcal/mol)

S=C1C=NCNO1 < S=CC1N=CNO1 < S=C1C2ONCN12 < C1N=C2SC2ON1 < O=NCN1C=C1S
0.0, 6.4, 27.6, 28.8, 80.6